[1,3] shift of a group, calculated barrier (gas phase, electronic energies; closed-shell steps only)

barrier in eV
C=C(CCN)N(O)[SiH3]>>NCC/C(C[SiH3])=N\O  1.21 ± 0.02
CN(C)C(=O)C[Si](C)(C)C>>C=C(O[Si](C)(C)C)N(C)C  1.24 ± 0.03
C[C@@]1(S)C(=N)[C@@]1(O)C=C=C=N>>CC1(S)C(=N)C(=C=N)C=C1O  1.43 ± 0.09
ClC1=CC(Cl)(Br)CO1>>ClC1(Cl)C=C(Br)CO1  1.48 ± 0.02
S=C(Cl)C1(Cl)CSC1>>ClSC(Cl)=C1CSC1  2.14 ± 0.09
C=C(Cl)C(=O)Cl>>O=C=C(Cl)CCl  2.19 ± 0.02
BrC1=CC12CC2>>BrC1=C2CCC12  2.27 ± 0.02
CC(=O)N(C)CS>>C/N=C(\C)OCS  3.03 ± 0.02
CCC(=O)N(C)C>>CC/C(=N\C)OC  3.14 ± 0.02
CN(C)C(=O)COC(F)(F)F>>C/N=C(\COC(F)(F)F)OC  3.15 ± 0.03
CN(CCC#N)C(=O)COC(F)(F)F>>C/N=C(\COC(F)(F)F)OCCC#N  3.15 ± 0.04
CN(C)C(=O)CCF>>C/N=C(\CCF)OC  3.16 ± 0.02
CN(CC(F)F)C(=O)CF>>C/N=C(\CF)OCC(F)F  3.18 ± 0.03
CN(CS(C)=O)C(=O)CS>>C/N=C(\CS)OCS(C)=O  3.29 ± 0.03
CC(=O)N(C)CCl>>C/N=C(\C)OCCl  3.31 ± 0.02